Isomers by computed energy, kcal/mol (electronic energies, gas phase; best shapes found; machine-learned potential)

C#C/C=C\C=C  0.0
C1=CC=CCC=1  13.0 ± 0.3
C#CC1C=CC1  14.8 ± 0.2
C1=C[C@@H]2C[C@@H]2C=1  46.8 ± 2.0

CO/C=C(\Br)CC=O  0.0
COC#CCC(O)Br  25.1 ± 0.6
COC#CC(O)CBr  29.5 ± 0.6